Addition, calculated barrier and reaction energy (electronic energies, gas phase; relative to separate molecules; closed-shell steps only; from a machine-learned potential)

(barrier, reaction energy; eV)
C=C(C)/C=C/C(=O)OC.N>>C=C(C)CC(N)C(=O)OC  2.29 ± 0.03  -0.34 ± 0.03
C=CC(=O)OC.C=[N+]=[N-]>>C#[N+][N-]CCC(=O)OC  1.53 ± 0.03  +0.16 ± 0.03
COC(=O)/C=C\c1ccc(F)cc1.[SiH4]>>COC(=O)C([SiH3])/C=C1/C=CC(F)=CC1  1.81 ± 0.04  -0.12 ± 0.04
CC#C/C=C/C(=O)OC.P>>COC(=O)/C=C/C=C(\C)P  2.34 ± 0.03  -1.59 ± 0.03
COC(=O)/C=C/OC(F)(F)F.[SiH4]>>CO/C(=C\COC(F)(F)F)O[SiH3]  2.64 ± 0.04  -1.06 ± 0.04
C=CO.COC(=O)/C=C\S>>C=COC(O)(/C=C\S)OC  1.84 ± 0.03  +0.41 ± 0.03
C=C1NC1SC.C[C@H]1C2=C(O)[C@@H]21>>CS[C@H]1N[C@]1(C)[C@@]1(O)C2=C(C)[C@H]21  1.01 ± 0.04  -1.55 ± 0.04
C=CC(=O)OC.Nc1ccccc1>>CO/C(O)=C/CNc1ccccc1  0.90 ± 0.04  +0.27 ± 0.04
COC(=O)/C=C/c1cccs1.F>>COC(=O)CC(F)c1cccs1  1.97 ± 0.04  -0.35 ± 0.04
COC(=O)/C=C/c1ccc(C(F)(F)F)cc1.F>>COC(=O)CC(F)c1ccc(C(F)(F)F)cc1  2.11 ± 0.05  -0.39 ± 0.05
BO.COC(=O)/C=C\C#N>>CO/C(=C/CC#N)OBO  0.86 ± 0.03  -1.71 ± 0.03
BO.COC(=O)/C=C\C(F)(F)F>>CO/C(=C/CC(F)(F)F)OBO  0.90 ± 0.04  -2.03 ± 0.04
C=C/C=C\OC.C=CC(=O)OC>>C/C=C/C(/C=C\C(=O)OC)OC  3.17 ± 0.02  -0.88 ± 0.02
COC(=O)/C=C/c1cccs1.S>>COC(=O)C(S)Cc1cccs1  2.38 ± 0.04  -0.62 ± 0.04
CN.COC(=O)/C=C/C1CO1>>CN[C@H](CC(=O)OC)[C@@H]1CO1  1.52 ± 0.03  -0.73 ± 0.03
C=CC(=O)OC.F>>C=CC(O)(F)OC  1.42 ± 0.02  +0.24 ± 0.02
Br.COC(=O)/C=C/CC(C)=O>>COC(=O)C(Br)CCC(C)=O  1.81 ± 0.03  -0.75 ± 0.03
C=CC(=N)CCl.N=C=C(N)N>>N=C(CCl)CCC(=N)C(=N)N  0.45 ± 0.03  -2.53 ± 0.03
COC(=O)/C=C/CF.[SiH4]>>CO/C(O)=C\C([SiH3])CF  3.27 ± 0.03  -0.05 ± 0.03
C=CO.COC(=O)/C=C\CC(=O)O>>COC(=O)/C=C\CC(O)(O)CC=O  1.13 ± 0.02  -0.42 ± 0.02
COC(=O)/C=C/C(=O)O.Cl>>COC(=O)CC(Cl)C(=O)O  2.06 ± 0.03  -0.66 ± 0.03
COC(=O)/C=C\NC(C)=O.O>>COC(=O)C(O)CNC(C)=O  3.21 ± 0.03  -0.24 ± 0.03
COC(=O)/C=C/OC(F)(F)F.F>>COC(O)(F)/C=C/OC(F)(F)F  1.43 ± 0.04  +0.23 ± 0.04
C=C([SiH3])C#N.SC=C=CCl>>N#CC(=[SiH2])CC(S)/C=C\Cl  1.34 ± 0.03  -1.01 ± 0.03
COC(=O)/C=C/P(C)C.CS>>COC(=O)CC(SC)P(C)C  2.02 ± 0.03  -0.94 ± 0.03